Lowest calculated barriers found (gas phase, electronic energies; products apart; ±0.5 kcal/mol)

Start: C=CC(F)(S)ON
1. C=CC(=S)ON.F; activation energy 37.2 kcal/mol, ΔE = -0.5 kcal/mol  (loss of hydrogen fluoride)
2. C=CC(F)=S.NO; activation energy 38.8 kcal/mol, ΔE = 11.0 kcal/mol
3. C/C=C(/F)S.N=O; activation energy 53.5 kcal/mol, ΔE = 29.9 kcal/mol
4. C/C=C(\F)S.N=O; activation energy 55.4 kcal/mol, ΔE = 30.2 kcal/mol
5. C[C@@H]1S[C@@]1(F)ON; activation energy 57.2 kcal/mol, ΔE = -3.2 kcal/mol